Computed reactions and their energies (gas phase, no zero-point energy; relative to separate molecules; closed-shell steps only; ±3 kJ/mol)

reaction, reaction energy (kJ/mol)
CC=C=C1NC1C>>C=CC#CC(C)N  -85
CC=C=C1NC1C>>C/C=C1/[C@@H]2[C@@H](C)N12  -2
C1=CCC=C1.O=C(F)CC1CCC1>>FC(CC1CCC1)OC1C=CC=C1  +44
C1=CCC=C1.O=C(F)CC1CCC1>>O=C(F)C[C@H]1C[C@H]([C@@H]2C=CCC2)C1  -83